Substituent effects on [R]C1CCOC1=O, calculated (electronic energies, gas phase; closed-shell steps only; lowest routes found; ±0.5 kcal/mol)

R = trimethylsilyl: C[Si](C)(C)C1CCOC1=O → C=CC(C(=O)O)[Si](C)(C)C

barrier, reaction energy (kcal/mol)
- hydroxymethyl  83  +10
- hydroxy  84  +7
- trimethylsilyl  85  +6
- methylthio  87  +9
- mercapto  87  +8
- carboxymethyl  88  +10
- propargyl  90  +9
- dihydroxyboryl  92  +10